Partners for CSCS(=O)(=O)Cl: lowest computed barriers found (electronic energies, gas phase; reactants and products apart; closed-shell steps only; ±0.7 kcal/mol)

phosphine: CSCS(=O)(=O)P.Cl, barrier 59.8 kcal/mol, ΔE -1.8 kcal/mol
nitrone: CSCS1(=O)(Cl)OCN(C)O1, barrier 30.4 kcal/mol, ΔE +22.4 kcal/mol
1,3-butadiene: C=CC(C)OS(=O)(Cl)=CSC, barrier 52.0 kcal/mol, ΔE +26.6 kcal/mol
trimethylphosphine: CSCS(=O)(O)(Cl)CP(C)C, barrier 79.1 kcal/mol, ΔE +44.6 kcal/mol
methylborane: CSC[SH](=O)=[O+][BH-](C)Cl, barrier 18.6 kcal/mol, ΔE -34.1 kcal/mol
ethanol: CCOS(=O)(=O)CSC.Cl, barrier 33.4 kcal/mol, ΔE -9.6 kcal/mol
hydrogen chloride: C.O=S(=O)(Cl)CSCl, barrier 69.0 kcal/mol, ΔE +9.2 kcal/mol
dimethylamine: CSCS(=O)(=O)N(C)C.Cl, barrier 16.3 kcal/mol, ΔE -9.2 kcal/mol
performic acid: CS(=O)CS(=O)(=O)Cl.O=CO, barrier 14.7 kcal/mol, ΔE -43.1 kcal/mol
N,N-dimethylvinylamine: CSC=S(=O)(Cl)OCCN(C)C, barrier 69.1 kcal/mol, ΔE +32.3 kcal/mol